Lowest calculated barriers found (gas phase, no zero-point energy; relative to separate molecules; products in contact; from a machine-learned potential)

C/C=C\F.c1ccncc1

| product | barrier (kcal/mol) | reaction energy (kcal/mol) |
|---|---|---|
| C[C@H]1[C@@H](F)[C@@H]2C=C[C@H]1N=C2 | 33 ± 1 | -6 ± 1 |
| C[C@H]1[C@@H]2C=C[C@@H](N=C2)[C@H]1F | 35 ± 1 | -5 ± 1 |
| C=CC(F)N1C=CC=CC1 | 47 ± 1 | +10 ± 1 |
| C=C[C@H](F)[C@@H]1CC=CC=N1 | 52 ± 1 | +9 ± 1 |
| C=C[C@H](F)[C@@H]1C=CN=CC1 | 55 ± 1 | +9 ± 1 |

C=C(C)S.O=[O+][O-]

| product | barrier (kcal/mol) | reaction energy (kcal/mol) |
|---|---|---|
| CC1(S)COOO1 | 2 ± 1 | -55 ± 1 |
| C=C(C)[S+]=O.[O-]O | 9 ± 1 | -48 ± 2 |